Lowest calculated barriers found (gas phase, electronic energies; reactants and products apart; closed-shell steps only)

Reactions of C=CO.CS/C=C/C=O

| product | barrier (kcal/mol) | reaction energy (kcal/mol) |
|---|---|---|
| CS[C@H]1C=CO[C@@H](O)C1 | 24.2 ± 0.6 | -28.0 ± 0.6 |
| CSC(CC=O)CC=O | 30.8 ± 0.6 | -24.7 ± 0.6 |
| CS[C@H]1C=COC[C@@H]1O | 35.1 ± 0.6 | -22.5 ± 0.6 |
| CSC(/C=C\O)/C=C\O | 39.0 ± 0.6 | -9.8 ± 0.6 |
| CS[C@H](C=C=O)[C@@H](C)O | 50.0 ± 0.7 | -18.6 ± 0.6 |

Reactions of C=P(C)(C)C.CC(=O)/C=C\C=O

| product | barrier (kcal/mol) | reaction energy (kcal/mol) |
|---|---|---|
| C=C(/C=C\C=O)OP(C)(C)(C)C | 8.0 ± 0.8 | -18.7 ± 0.8 |

Reactions of CO/C(OC[SiH3])=C(\C)F

| product | barrier (kcal/mol) | reaction energy (kcal/mol) |
|---|---|---|
| CO[C@H]1OC[SiH2][C@@]1(C)F | 46.0 ± 0.6 | -23.0 ± 0.6 |
| CO/C(O[SiH2]C)=C(\C)F | 60.4 ± 0.7 | -48.5 ± 0.6 |
| C.C/C(F)=C1/OC[SiH2]O1 | 70.7 ± 0.6 | -35.7 ± 0.6 |
| C=C=C(OC)OC[SiH3].F | 75.9 ± 0.6 | 27.3 ± 0.6 |

Reactions of O=C1C=CC([O-])(F)C(CF)=C1

| product | barrier (kcal/mol) | reaction energy (kcal/mol) |
|---|---|---|
| O=C1C(CF)=CC([O-])=CC1F | 10.2 ± 0.8 | 8.3 ± 0.8 |
| O=C1C=CC([O-])(F)C=C1CF | 16.1 ± 0.8 | 4.2 ± 0.8 |

Reactions of C=CC(=C)C.O=C/C=C\O

| product | barrier (kcal/mol) | reaction energy (kcal/mol) |
|---|---|---|
| C=CC(C)(C)C(C=O)C=O | 26.4 ± 0.5 | -21.6 ± 0.4 |
| CC1=CC[C@H](O)[C@H](C=O)C1 | 27.5 ± 0.4 | -41.3 ± 0.4 |
| C=C(C)CCC(C=O)C=O | 33.8 ± 0.4 | -23.9 ± 0.4 |

Reactions of CO[C@H]1CC[Si@@H](N)CS1

| product | barrier (kcal/mol) | reaction energy (kcal/mol) |
|---|---|---|
| CO.N[SiH]1CC=CSC1 | 65.7 ± 0.6 | 16.8 ± 0.6 |
| CO[C@H]1CC[Si@@](C)(N)S1 | 67.4 ± 0.6 | -29.6 ± 0.6 |
| CO[S+]1[CH-]CC[SiH](N)C1 | 72.4 ± 0.7 | 39.9 ± 0.6 |
| COC(C/C=[SiH]/N)SC | 96.7 ± 0.6 | 50.0 ± 0.6 |

Reactions of C#CCCN.c1ccncc1

| product | barrier (kcal/mol) | reaction energy (kcal/mol) |
|---|---|---|
| NCCC1=C[C@H]2C=C[C@@H]1C=N2 | 35.2 ± 0.8 | -13.1 ± 0.8 |
| NCC=C=CC1CC=CC=N1 | 48.2 ± 0.8 | 7.8 ± 0.8 |
| NCC=C=CC1C=CN=CC1 | 50.1 ± 0.8 | 8.9 ± 0.8 |
| C#CC[C@H](N)[C@@H]1C=CCN=C1 | 66.7 ± 0.9 | 8.4 ± 0.8 |
| C#CC[C@H](N)[C@@H]1C=CCC=N1 | 72.6 ± 0.9 | 6.0 ± 0.8 |

Reactions of C=C[C@](N)(CC)O[C@@H](F)CC

| product | barrier (kcal/mol) | reaction energy (kcal/mol) |
|---|---|---|
| C=CC(=N)CC.CCC(O)F | 43.7 ± 0.8 | 10.7 ± 0.8 |
| C=C.CCC(=N)OC(F)CC | 96.6 ± 0.8 | 13.6 ± 0.8 |

Reactions of C=COPO.CP1CC1(C)F

| product | barrier (kcal/mol) | reaction energy (kcal/mol) |
|---|---|---|
| C=COPCC(C)(F)P(C)O | 70.6 ± 0.8 | -20.7 ± 0.8 |

Reactions of CCOC(N)(C=N)NC

| product | barrier (kcal/mol) | reaction energy (kcal/mol) |
|---|---|---|
| CCO.CNC(=N)C=N | 35.7 ± 0.6 | 2.5 ± 0.7 |
| CC=O.CN/C(N)=C/N | 39.5 ± 0.6 | 6.5 ± 0.6 |
| C/N=C(/N)C=N.CCO | 41.7 ± 0.6 | 7.4 ± 0.6 |
| CCOC(N)/C(N)=N/C | 46.5 ± 0.7 | -10.6 ± 0.6 |
| CCO/C(C=N)=N\C.N | 56.8 ± 0.6 | 9.3 ± 0.7 |
| CCO[C@]1(NC)N[C@@H]1N | 58.6 ± 0.6 | 13.5 ± 0.6 |
| CCOC(=N)C=N.CN | 60.1 ± 0.6 | 7.3 ± 0.6 |
| C=C.CNC(N)(O)C=N | 70.9 ± 0.6 | 15.5 ± 0.6 |

Reactions of O=C/C=C/OC(F)(F)F.O=[O+][O-]

| product | barrier (kcal/mol) | reaction energy (kcal/mol) |
|---|---|---|
| O=C[C@H]1OOO[C@@H]1OC(F)(F)F | 8.4 ± 0.9 | -52.6 ± 0.9 |

Reactions of C=C=C1CCC(Cl)O1

| product | barrier (kcal/mol) | reaction energy (kcal/mol) |
|---|---|---|
| C=C=C1CC=CO1.Cl | 44.6 ± 0.6 | 20.4 ± 0.6 |
| C=C[C-]1CCC(Cl)=[O+]1 | 77.1 ± 0.6 | 25.8 ± 2.1 |
| C=C=CCCC(=O)Cl | 77.5 ± 2.1 | -9.1 ± 0.6 |